Lowest calculated barriers found (electronic energies, gas phase; reactants and products apart)

From C/C=C(/F)CC=S
  C=C[C@@]1(F)C[C@H]1S   activation energy 33.6 ± 0.5 kcal/mol; ΔE = 10.2 ± 0.5 kcal/mol
  C/C=C(/F)C1CS1   activation energy 50.2 ± 0.5 kcal/mol; ΔE = -1.9 ± 0.5 kcal/mol
  C/C=C(F)\C=C\S   activation energy 55.9 ± 0.5 kcal/mol; ΔE = -3.5 ± 0.5 kcal/mol  ([1,3] hydrogen shift)
  FC1=CCC(S)C1   activation energy 61.8 ± 0.5 kcal/mol; ΔE = -14.2 ± 0.5 kcal/mol
  CC=C=CC=S.F   activation energy 66.9 ± 0.5 kcal/mol; ΔE = 19.4 ± 0.5 kcal/mol  (loss of hydrogen fluoride)
  CC#CCC=S.F   activation energy 72.2 ± 0.5 kcal/mol; ΔE = 24.0 ± 0.5 kcal/mol  (loss of hydrogen fluoride)

From B.C#CC#N
  BC(=C)C#N   activation energy -2.4 ± 0.3 kcal/mol; ΔE = -54.4 ± 0.4 kcal/mol  (addition)
  B/C=C/C#N   activation energy -1.8 ± 0.4 kcal/mol; ΔE = -53.5 ± 0.3 kcal/mol  (addition)
  BC#CC#N.[H][H]   activation energy 11.9 ± 0.4 kcal/mol; ΔE = -10.1 ± 0.3 kcal/mol

From C#CS(C)(=O)=O.O=CO
  CS(=O)(=O)/C=C/OC=O   activation energy 24.5 ± 0.6 kcal/mol; ΔE = -35.3 ± 0.6 kcal/mol  (addition)
  CS(=O)(O)=C=COC=O   activation energy 31.0 ± 0.6 kcal/mol; ΔE = 16.6 ± 0.6 kcal/mol  (addition)
  CS1(=O)=C=COC(O)O1   activation energy 31.3 ± 0.6 kcal/mol; ΔE = 19.8 ± 0.6 kcal/mol  ([4+2] cycloaddition)
  CS(=O)(=O)/C(C=O)=C/O   activation energy 49.9 ± 0.6 kcal/mol; ΔE = -40.9 ± 0.7 kcal/mol
  CS(=O)(=O)/C=C\OC=O   activation energy 51.1 ± 0.6 kcal/mol; ΔE = -32.6 ± 0.6 kcal/mol  (addition)
  C#CS(=C)(=O)OC(O)O   activation energy 53.2 ± 0.6 kcal/mol; ΔE = 46.6 ± 0.7 kcal/mol  (addition)
  CS(=O)(O)=C=CC(=O)O   activation energy 53.7 ± 0.6 kcal/mol; ΔE = -2.1 ± 0.6 kcal/mol  (addition)
  C=C(OC=O)S(C)(=O)=O   activation energy 54.5 ± 0.6 kcal/mol; ΔE = -31.1 ± 0.6 kcal/mol  (addition)
  C=C=S(C)(=O)OC(=O)O   activation energy 55.4 ± 0.7 kcal/mol; ΔE = 11.3 ± 0.6 kcal/mol  (addition)
  CS1(=O)(OC(=O)O)C=C1   activation energy 67.1 ± 0.6 kcal/mol; ΔE = 23.9 ± 0.8 kcal/mol
  C.C#CS(=O)(=O)OC=O   activation energy 101.0 ± 0.7 kcal/mol; ΔE = 8.1 ± 0.6 kcal/mol

From C/C(=C\Br)NN.C=C1OC1S
  C/C(=N/N)[C@@H](Br)[C@@]1(C)O[C@@H]1S   activation energy 31.9 ± 0.8 kcal/mol; ΔE = -45.2 ± 0.8 kcal/mol  (addition)
  C/C(=N/N)[C@@H](Br)C[C@@H]1O[C@@H]1S   activation energy 37.0 ± 0.8 kcal/mol; ΔE = -43.2 ± 0.8 kcal/mol  (addition)

From Br.C#CC(C)(C)C
  C=C(Br)C(C)(C)C   activation energy 30.8 ± 0.5 kcal/mol; ΔE = -31.9 ± 0.5 kcal/mol  (addition)
  CC(C)(C)/C=C/Br   activation energy 39.9 ± 0.5 kcal/mol; ΔE = -30.5 ± 0.5 kcal/mol  (addition)

From C/C([O-])=C1\C(=O)OC(=O)C1OO
  CC(=O)C1=CC([O-])(OO)OC1=O   activation energy 32.3 ± 0.5 kcal/mol; ΔE = 22.9 ± 0.5 kcal/mol  ([1,2] shift of a group)